Isomers, calculated energies in kcal/mol (gas phase, electronic energies; best shapes found; ±0.4 kcal/mol)

CC#Cc1ccc(C)o1  0.0
C=C1CC=C(C#CC)O1  18.9
C=C/C=C\C(=O)C#CC  20.5
C=C=C=C1CC=C(C)O1  27.0
CC#CC=C=CC(C)=O  28.1
CC#CCC(=O)C#CC  33.5
C=C=C/C=C(\O)C#CC  38.9

C/C=N/C(C)(C)CCO  0.0
CCN1C(O)CC1(C)C  5.4
C/C=N\C(C)(C)CCO  6.1
CCN1OCCC1(C)C  28.9